Loss of propene, calculated (gas phase, electronic energies; products apart; closed-shell steps only; ±0.6 kcal/mol)

barrier, reaction energy in kcal/mol
- C=C(C)C(N)OC(C)C → C=C(C)C(N)O.C=CC: 68, 18
- CNC(=C=C=S)C(C)C → C=CC.CNC#CC=S: 71, 44
- C=CC(F)NC(=C)C → C=CC.C=CC(=N)F: 85, 13
- C=C(C)[C@@](N)(P)[C@@H](C)[C@H](C)F → C=CC.C[C@H](F)[C@H](C)C(=N)P: 102, 15
- C=CC[C@@H](N)[C@H]([SiH3])Cl → C=CC.N=CC([SiH3])Cl: 52, 20
- CCCOC(N)N → C=CC.NC(N)O: 72, 13